Loss of acetone: 6 computed examples (electronic energies, gas phase; products apart; closed-shell steps only; from a machine-learned potential)

(barrier, reaction energy; kcal/mol)
C=C(C)OC(C)(O)O>>C=C(O)O.CC(C)=O  48.1 ± 0.3  11.2 ± 0.3
C=C(C)OC(N)CO>>CC(C)=O.N=CCO  36.8 ± 0.6  5.1 ± 0.6
C=C(C)OC(N)CO>>CC(C)=O.N/C=C\O  43.6 ± 0.6  5.5 ± 0.6
CO[C@@H](C)[C@H](C)OC(C)C>>CC(C)=O.CCC(C)OC  87.8 ± 2.0  0.6 ± 0.4
C=C(C#N)[SiH2]OC(C)C>>C=C([SiH3])C#N.CC(C)=O  73.1 ± 0.6  40.6 ± 0.6
C=C(C)OC1CCC=NC1>>C1=CCN=CC1.CC(C)=O  47.6 ± 0.7  3.6 ± 0.7